Calculated relative energies of isomers, kcal/mol (gas phase, no zero-point energy; best shapes found; from a machine-learned potential, ±0.6 kcal/mol)

CC(C(N)=S)C(=S)Cl  0.0
C/C(C(=S)Cl)=C(/N)S  5.2
C[C@H]1C(=S)N[C@]1(S)Cl  9.6
C[C@H]1C(=N)S[C@]1(S)Cl  10.8
CC(C(=N)S)C(=S)Cl  11.8
CC1=C(Cl)SC1(N)S  17.1

OCC1=CC[C@H](O)[C@@H]1F  0.0
CC1OCC(F)=C1CO  10.0
OC/C(F)=C1\CCOC1  11.3
C/C=C(CO)\C(F)=C\O  14.2
C=C/C(CO)=C(/F)CO  18.8
OCC1=CCC1(F)CO  19.9
C=C(F)/C(=C\CO)CO  20.3
C/C=C(/CO)C1(F)CO1  26.1
C=C[C@]1([C@@H](F)CO)CO1  28.8
CC1OC/C1=C(\F)CO  29.4